Calculated reaction energies (gas phase, no zero-point energy; reactants and products apart; closed-shell steps only; ±0.7 kcal/mol)

Reactant: C=C=CC(C)(C)C.CP(C)C
Product: C.C=C=CC(C)(C)CP(C)C
Reaction energy: -0.7 kcal/mol

Reactant: C=C=C[N+](=O)[O-].CP(C)C
Product: C=C=CN1OP(C)(C)(C)O1
Reaction energy: -16.3 kcal/mol

Reactant: C=C=C[N+](=O)[O-].CP(C)C
Product: C=C=CN=O.CP(C)(C)=O
Reaction energy: -45.1 kcal/mol